Calculated reactions, lowest barriers found (gas phase, electronic energies)

**CO[C@H]1[C@@]23C=C[C@@]12SS3**

| product | reaction energy (kcal/mol) | barrier (kcal/mol) |
|---|---|---|
| COC1C(=S)C=CC1=S | -61.3 ± 0.6 | 19.3 ± 2.1 |
| CO[C]C12CC=C1SS2 | 26.2 ± 0.6 | 66.2 ± 0.8 |
| CO[C][C@@]12SS[C@@]13C[C@@H]23 | 31.3 ± 0.6 | 68.5 ± 0.8 |